Easiest reactions found, calculated (electronic energies, gas phase; from a machine-learned potential)

{
 "reactant": "CCC(=O)COC=S",
 "reactions_ev": [
  {
   "product": "CCC1=COC(S)O1",
   "reaction_energy": 0.49,
   "barrier": 2.08,
   "error": 0.03
  },
  {
   "product": "CCC(=O)CSC=O",
   "reaction_energy": -0.54,
   "barrier": 2.11,
   "error": 0.02,
   "type": "[1,3] shift of a group"
  },
  {
   "product": "CC/C(O)=C\\OC=S",
   "reaction_energy": 0.54,
   "barrier": 2.95,
   "error": 0.02,
   "type": "[1,3] hydrogen shift"
  },
  {
   "product": "CCC(=O)/C=[O+]/C[S-]",
   "reaction_energy": 2.29,
   "barrier": 3.14,
   "error": 0.09,
   "type": "[1,3] hydrogen shift"
  },
  {
   "product": "C[C@H]1C(=O)CO[C@H]1S",
   "reaction_energy": -0.23,
   "barrier": 3.16,
   "error": 0.03
  },
  {
   "product": "CCC1COC(=S)O1",
   "reaction_energy": -0.39,
   "barrier": 3.26,
   "error": 0.03
  }
 ]
}